[1,5] hydrogen shift, calculated reaction energy and barrier (electronic energies, gas phase; closed-shell steps only)

(reaction energy, barrier; kJ/mol)
- O=C=C=C(CF)/C(CO)=N\O → O=C=C/C(CF)=C(/CO)N=O: -18 ± 3, 29 ± 3
- C/C=C(/CF)C(C)=O → C=C/C(CF)=C(/C)O: 35 ± 2, 134 ± 2
- CC1(N=N)C=NCCO1 → CC1(N[NH-])C=[N+]=CCO1: 169 ± 9, 231 ± 3
- CC(=C=C=C=S)N1CC1 → C=C(C#CC=S)N1CC1: -10 ± 3, 252 ± 3
- NC(=O)C1=CCO1 → N/C(O)=C1\C=CO1: 113 ± 2, 306 ± 2
- C=CC(C)=C=C=CO → C=C=C(C)C#CCO: 50 ± 1, 311 ± 1